Computed reactions, easiest found (electronic energies, gas phase; reactants and products apart; closed-shell steps only; from a machine-learned potential)

C/N=C/N(C)P.C=C1C(=N)P1N

| product | reaction energy (kJ/mol) | barrier (kJ/mol) | kind |
|---|---|---|---|
| C=N[C@H](N(C)P)[C@@]1(C)C(=N)P1N | -78 ± 4 | 111 ± 4 | addition |
| C=N[C@H](N(C)P)[C@]1(N)C(=C)P1N | -67 ± 4 | 130 ± 4 | addition |
| C=N[C@H](C[C@H]1C(=N)P1N)N(C)P | -64 ± 4 | 148 ± 4 | addition |

* * *

O[C@]12C[C@H]1CC=C2F

| product | reaction energy (kJ/mol) | barrier (kJ/mol) | kind |
|---|---|---|---|
| C=C/C(O)=C(/F)C=C | -3 ± 2 | 217 ± 9 |  |
| OC1=C(F)CC=CC1 | -79 ± 2 | 223 ± 2 |  |
| OC1=C(F)C=CCC1 | -73 ± 2 | 225 ± 2 |  |
| CC1CC=C(F)C1=O | -107 ± 2 | 287 ± 2 |  |
| OC1=C(F)CCC=C1 | -70 ± 2 | 289 ± 2 |  |
| O=C1CCCC=C1F | -113 ± 2 | 300 ± 2 |  |
| O=C1CC1C/C=C/F | 87 ± 2 | 412 ± 2 |  |

* * *

CC/C(SC)=C(/C)O

| product | reaction energy (kJ/mol) | barrier (kJ/mol) | kind |
|---|---|---|---|
| CCC(SC)C(C)=O | -41 ± 2 | 248 ± 2 | [1,3] hydrogen shift |
| C.C=C(SC)C(C)=O | 46 ± 2 | 270 ± 2 | loss of methane |
| C.C=C(O)C(=S)CC | 46 ± 2 | 277 ± 9 | loss of methane |
| CCC(=S)C(C)(C)O | -9 ± 2 | 335 ± 9 | [1,3] shift of a group |
| C=C=C(CC)SC.O | 121 ± 2 | 352 ± 2 | loss of water |
| C.CCC(=C=O)SC | 65 ± 2 | 375 ± 2 | loss of methane |

* * *

C=NC(=O)ONC(=C)O

| product | reaction energy (kJ/mol) | barrier (kJ/mol) | kind |
|---|---|---|---|
| C=NC(=O)OCC(=N)O | -197 ± 3 | 112 ± 3 | [3,3] sigmatropic shift |
| O=C=NCC/C(O)=[NH+]/[O-] | -80 ± 3 | 118 ± 3 | [3,4] sigmatropic shift |
| C=NC(=O)ONC(C)=O | -86 ± 3 | 213 ± 3 | [1,3] hydrogen shift |

* * *

CC(F)C(N)(N)N

| product | reaction energy (kJ/mol) | barrier (kJ/mol) | kind |
|---|---|---|---|
| CC(F)C(=N)N.N | 34 ± 2 | 231 ± 2 | loss of ammonia |
| C=CC(N)(N)N.F | 78 ± 2 | 246 ± 2 | loss of hydrogen fluoride |
| C[C-](F)C(N)(N)[NH3+] | 286 ± 2 | 309 ± 2 | [1,3] hydrogen shift |
| CCF.N=C(N)N | 39 ± 2 | 315 ± 2 |  |

* * *

C=C1C(=O)C1=O.C=Cc1c[nH]n(O)oo1

| product | reaction energy (kJ/mol) | barrier (kJ/mol) | kind |
|---|---|---|---|
| O=C1C(O)=C1CC/C=C1\C=NN(O)OO1 | -203 ± 4 | 4 ± 4 | addition |
| O=C1C2=C1OCC(C1=CNN(O)OO1)C2 | -151 ± 4 | 72 ± 5 | [4+2] cycloaddition |

* * *

N=CC1CCONC1

| product | reaction energy (kJ/mol) | barrier (kJ/mol) | kind |
|---|---|---|---|
| C=NOCC/C=C\N | 42 ± 2 | 178 ± 2 |  |
| N=CC(CN)CC=O | -133 ± 2 | 255 ± 9 |  |
| C=CC(C=N)CNO | 48 ± 2 | 341 ± 2 |  |
| N=C[C@H]1CCO[C@@H]1N | -151 ± 2 | 350 ± 2 |  |
| N[C@H]1[C@H]2CCON1C2 | 67 ± 2 | 402 ± 2 |  |

* * *

C#CCCCN.C1SC2=C1ON2

| product | reaction energy (kJ/mol) | barrier (kJ/mol) | kind |
|---|---|---|---|
| NCCC=C=C[C@]12CS[C@H]1NO2 | -278 ± 4 | 53 ± 4 | addition |

* * *

C[C@]12C[C@H]1[C@H]2C(=O)F

| product | reaction energy (kJ/mol) | barrier (kJ/mol) | kind |
|---|---|---|---|
| C=C/C(C)=C\C(=O)F | -119 ± 2 | 164 ± 3 |  |
| CC1=CC1/C=C(\O)F | 117 ± 2 | 248 ± 3 |  |
| C[C@@]12C[C@@H]1C2=C=O.F | 186 ± 2 | 260 ± 2 | loss of hydrogen fluoride |
| CC1(/C=C(\O)F)C=C1 | 137 ± 2 | 266 ± 2 |  |
| C=C1CC1/C=C(/O)F | 80 ± 2 | 277 ± 2 |  |

* * *

CC(=S)C(O)(F)CN

| product | reaction energy (kJ/mol) | barrier (kJ/mol) | kind |
|---|---|---|---|
| C/C(S)=C(/O)F.C=N | 150 ± 2 | 159 ± 2 |  |
| C[C@]1(S)NC[C@@]1(O)F | 54 ± 2 | 177 ± 2 |  |
| CC(=S)C(=O)CN.F | 50 ± 2 | 190 ± 2 | loss of hydrogen fluoride |
| C[C@]1(S)O[C@]1(F)CN | 77 ± 2 | 199 ± 2 |  |
| C=C(S)C(O)(F)CN | 17 ± 2 | 277 ± 2 | [1,3] hydrogen shift |
| C[C@H]1SNC[C@@]1(O)F | 0 ± 2 | 289 ± 2 |  |
| CC(=S)C(=O)F.CN | 66 ± 2 | 390 ± 2 | loss of methylamine |

* * *

CCC(=C=C(C)Br)CC

| product | reaction energy (kJ/mol) | barrier (kJ/mol) | kind |
|---|---|---|---|
| Br.CC#C/C(=C\C)CC | 68 ± 3 | 173 ± 3 | loss of hydrogen bromide |
| Br.C=C=C=C(CC)CC | 120 ± 3 | 208 ± 3 | loss of hydrogen bromide |
| C=C.CCC#CC(C)Br | 123 ± 3 | 249 ± 3 | loss of ethylene |
| CCC1=CC(C)(Br)CC1 | -131 ± 3 | 448 ± 3 |  |

* * *

C[SiH](N)/C=C/C=O

| product | reaction energy (kJ/mol) | barrier (kJ/mol) | kind |
|---|---|---|---|
| C[Si@H](N)[C@@H]1C=CO1 | 120 ± 2 | 236 ± 2 | ring closure (ring of 4) |
| C/[Si](N)=C/C=C\O | 94 ± 2 | 267 ± 2 | [1,5] hydrogen shift |
| N[Si@H]1C[C@@H]1/C=C\O | 126 ± 2 | 275 ± 2 |  |
| C[SiH](N)C=C=CO | 96 ± 2 | 312 ± 2 | [1,3] hydrogen shift |
| C[Si@H]1N[C@@H]1CC=O | 132 ± 2 | 335 ± 2 |  |
| C=CC=O.C[SiH]=N | 218 ± 2 | 338 ± 2 |  |